[1,3] hydrogen shift: 6 computed examples (gas phase, electronic energies; closed-shell steps only; machine-learned potential)

barrier, reaction energy in kJ/mol
C=C(S)C(C)=C=CNN | C=C(S)/C(C)=C/C=N/N | 224 ± 3 | -92 ± 3
Nc1ccc(COC(=O)/C=C/OC(F)(F)F)cc1 | N=C1C=CC(COC(=O)/C=C/OC(F)(F)F)=CC1 | 342 ± 5 | 116 ± 5
O=C(/C=C/B(O)O)OCCF | OB(O)C=C=C(O)OCCF | 312 ± 3 | 163 ± 3
C#CC/C(C)=N/CC | C#C/C=C(\C)NCC | 236 ± 2 | -16 ± 2
NC1(S)NCC=C1Cl | [NH3+]C1([S-])NCC=C1Cl | 120 ± 2 | 67 ± 2
COC(=O)/C=C\CCO | COC(O)=C=CCCO | 328 ± 2 | 173 ± 2